Computed activation energies (electronic energies, gas phase; relative to separate molecules; closed-shell steps only; from a machine-learned potential)

O=C1C=C([N+](=O)[O-])C(=O)O1.[SiH4]

| product | barrier (kJ/mol) |
|---|---|
| O=C1C/C(=[N+](/[O-])O[SiH3])C(=O)O1 | 110 ± 3 |
| O=C1OC(=O)C([SiH3])/C1=[N+](/[O-])O | 162 ± 3 |
| O=C1C/C(=[N+](\[O-])O[SiH3])C(=O)O1 | 177 ± 3 |
| O=C1OC(O[SiH3])=CC1[N+](=O)[O-] | 276 ± 4 |

CC(=O)C1=CC(=O)OC1=O.CS

| product | barrier (kJ/mol) |
|---|---|
| CS[C@H]1C(=O)OC(=O)[C@@H]1C(C)=O | 120 ± 4 |
| CSC(=O)/C(=C\C(=O)O)C(C)=O | 143 ± 4 |
| CSC1(C(C)=O)CC(=O)OC1=O | 199 ± 4 |

C=CCS.CN1OC1(N)F

| product | barrier (kJ/mol) |
|---|---|
| C[C@H](CS)N[C@@]1(F)ON1C | 255 ± 3 |

CC1N=C(N)S1

| product | barrier (kJ/mol) |
|---|---|
| C/C=N/C(N)=S | 67 ± 2 |
| C/C=N\C(N)=S | 91 ± 2 |
| CC=S.N#CN | 201 ± 2 |
| CC1NC(=N)S1 | 244 ± 2 |

CC(=O)O.O=C1C=C(B(O)O)C(=O)O1

| product | barrier (kJ/mol) |
|---|---|
| CC(=O)O[C@H]1C(=O)OC(=O)[C@@H]1B(O)O | 144 ± 4 |

NP1C=C=CCN1S

| product | barrier (kJ/mol) |
|---|---|
| C#CC=C.N/P=N/S | 103 ± 2 |
| C#CCCN(S)P=N | 122 ± 2 |
| C#C/C=P\N.C=NS | 129 ± 2 |
| N=PC=C=CCNS | 186 ± 2 |

CC(=O)CC1=CC(=O)OC1=O.O=[N+]([O-])O

| product | barrier (kJ/mol) |
|---|---|
| CC(=O)C[C@]12ON(O)O[C@H]1C(=O)OC2=O | 138 ± 4 |

C=NC(=C)CC1(F)CC1=C

| product | barrier (kJ/mol) |
|---|---|
| C=C1CC1(F)CC1=NCC1 | 160 ± 3 |
| C=CC/C(F)=C/C(=C)N=C | 285 ± 3 |

CSC1=CC(=O)OC1=O.NN

| product | barrier (kJ/mol) |
|---|---|
| CS/C(=C/C(=O)NN)C(=O)O | 68 ± 3 |
| CSC1=C(O)OC(=O)C1NN | 261 ± 3 |
| CSC1(NN)C=C(O)OC1=O | 269 ± 3 |
| CSC1=C=C([O-])OC1=O.N[NH3+] | 320 ± 3 |

C=CC(=C)C.CS(=O)(=O)C1=CC(=O)OC1=O

| product | barrier (kJ/mol) |
|---|---|
| C=C(C)/C=C\C1C(=O)OC(=O)C1=S(C)(=O)O | 138 ± 5 |
| C=C/C(C)=C/OS(C)(=O)=C1CC(=O)OC1=O | 306 ± 5 |

COC1(S)CO1

| product | barrier (kJ/mol) |
|---|---|
| COC(=S)CO | 122 ± 2 |
| CO.S=C1CO1 | 166 ± 2 |
| COC(=O)CS | 193 ± 2 |
| COCC(=O)S | 225 ± 2 |

CC(=O)OC1=CC(=O)OC1=O.O=CO

| product | barrier (kJ/mol) |
|---|---|
| CC(=O)OC=O.O=C1CC(=O)C(=O)O1 | 151 ± 2 |
| CC(=O)O[C@H]1C(=O)OC(=O)[C@@H]1OC=O | 169 ± 3 |
| COC=O.O=C1C=C(O[C]O)C(=O)O1 | 494 ± 2 |